Easiest reactions found, calculated (electronic energies, gas phase; relative to separate molecules; ±0.8 kcal/mol)

From CCC#CP.NC(=S)C1=CS1
  CCC1=C(P)C2/C(=C(\N)[S-])[S+]12   barrier 13 kcal/mol; ΔE = -18 kcal/mol